Isomers, calculated energies in kJ/mol (gas phase, no zero-point energy; best shapes found; from a machine-learned potential, ±2 kJ/mol)

C=C(C)C(N)C[SiH2]OC  0
C=C(COC)C(N)C[SiH3]  172
COC[C@@H]1C[C@@]1(N)C[SiH3]  191
COC[C@@]1(C)N[C@@H]1C[SiH3]  198

---

CC1=CC(=S)C1  0
C/C=C/C=C=S  1
CC1[C@@H]2C(=S)[C@@H]12  93
C[C@H]1C2=C(S)[C@H]21  228